Lowest calculated barriers found (gas phase, electronic energies; relative to separate molecules; products apart, ions in contact; closed-shell steps only)

# C#CSCCO.C=NCNOC

| product | barrier (kcal/mol) | reaction energy (kcal/mol) | kind |
|---|---|---|---|
| C=C(C/N=C/NOC)SCCO | 30.6 ± 0.8 | -45.0 ± 0.8 | addition |

---

# COC(C)(OC)c1ccc(Cl)cc1

| product | barrier (kcal/mol) | reaction energy (kcal/mol) | kind |
|---|---|---|---|
| C=O.CO/C(C)=C1\C=CC(Cl)=CC1 | 65.8 ± 0.9 | 47.2 ± 0.9 | loss of formaldehyde |
| C=O.COC(C)c1ccc(Cl)cc1 | 79.5 ± 2.2 | 17.7 ± 0.9 | loss of formaldehyde |
| C=C(OC)OC.Clc1ccccc1 | 92.2 ± 0.9 | 26.4 ± 0.9 |  |

---

# CN1CNCC(C)(Br)N1

| product | barrier (kcal/mol) | reaction energy (kcal/mol) | kind |
|---|---|---|---|
| CC1=[NH+]N(C)CNC1.[Br-] | 15.8 ± 0.7 | 0.6 ± 0.8 | dissociation |
| C=NCC(C)(Br)NNC | 65.4 ± 0.6 | 16.5 ± 0.7 |  |
| C=NCNCC(C)(N)Br | 80.7 ± 0.6 | -7.1 ± 0.7 |  |

---

# C=COCC(=N)C=O

| product | barrier (kcal/mol) | reaction energy (kcal/mol) | kind |
|---|---|---|---|
| C=C(C=O)NCC=O | 37.5 ± 0.6 | -15.9 ± 0.6 | [3,3] sigmatropic shift |
| C=COC[C]N.[C-]#[O+] | 60.1 ± 0.6 | 37.7 ± 0.6 | loss of carbon monoxide |
| CC1N=C(C=O)CO1 | 65.9 ± 0.6 | -21.1 ± 0.6 |  |
| N=C(C=O)CCC=O | 76.0 ± 0.6 | -20.2 ± 0.6 | [1,3] shift of a group |